Calculated reaction path (gas phase, electronic energies; ±3 kJ/mol)

C=C(O/C(S)=C\C)C(C)O → CC(=O)C(C)O.CC=C=S

Reactant (Å):
C -0.677 0.237 1.720
C -0.601 0.526 0.419
O -0.199 -0.351 -0.550
C -0.187 -1.691 -0.229
S -1.758 -2.494 -0.090
C 0.956 -2.378 -0.215
C 2.301 -1.786 -0.475
C -0.931 1.872 -0.162
C 0.257 2.496 -0.865
O -1.971 1.782 -1.125
H -0.391 -0.728 2.112
H -1.008 1.000 2.408
H -2.207 -1.768 0.943
H 0.883 -3.438 -0.011
H 2.958 -1.952 0.379
H 2.232 -0.718 -0.659
H 2.770 -2.260 -1.338
H -1.241 2.509 0.672
H -0.040 3.453 -1.291
H 0.598 1.847 -1.667
H 1.071 2.658 -0.160
H -2.676 1.239 -0.767

Transition state (Å), 123 kJ/mol above it:
C -1.041 0.004 1.713
C -0.586 0.477 0.454
O -0.061 -0.336 -0.395
C -0.185 -1.790 -0.189
S -1.767 -2.369 0.108
C 0.979 -2.436 -0.353
C 2.289 -1.820 -0.723
C -0.910 1.841 -0.100
C 0.288 2.476 -0.771
O -1.923 1.729 -1.086
H -0.339 -0.654 2.222
H -1.490 0.754 2.351
H -1.785 -0.854 1.323
H 0.932 -3.507 -0.220
H 2.989 -1.871 0.113
H 2.182 -0.778 -1.009
H 2.742 -2.363 -1.552
H -1.252 2.459 0.734
H -0.002 3.446 -1.170
H 0.623 1.843 -1.590
H 1.104 2.613 -0.064
H -2.649 1.196 -0.747

Product (Å), at -6 kJ/mol:
C -0.055 0.220 1.292
C -0.442 0.793 -0.039
O -0.326 0.172 -1.076
C -0.623 -3.187 -0.034
S -2.146 -2.941 0.199
C 0.660 -3.372 -0.230
C 1.443 -2.678 -1.312
C -0.988 2.210 -0.081
C -0.020 3.204 0.544
O -1.264 2.577 -1.407
H 0.018 -0.861 1.221
H 0.915 0.629 1.582
H -0.772 0.502 2.062
H 1.161 -4.076 0.425
H 2.266 -2.112 -0.877
H 0.811 -1.985 -1.859
H 1.865 -3.406 -2.004
H -1.918 2.204 0.502
H -0.423 4.205 0.420
H 0.946 3.157 0.046
H 0.116 3.014 1.608
H -1.086 1.787 -1.935

Changing bonds at start, saddle and product (Å; atoms numbered as listed): O3-C4 1.38, 1.47, 3.53; S5-H13 1.34, 1.94, 4.15; C1-H13 2.64, 1.20, 1.09


O=C1OC1=O → O=C=O.[C-]#[O+] (retro-[2+1] cycloaddition)

Reactant (Å):
O 1.552 -0.069 -1.118
C 0.562 0.051 -0.505
O -0.805 0.281 -0.786
C -0.397 0.140 0.559
O -0.906 0.159 1.613

Transition state (Å), 8 kJ/mol above it:
O 1.578 0.564 -1.024
C 0.679 0.282 -0.363
O -0.597 -0.723 -0.629
C -0.447 -0.058 0.497
O -0.972 0.106 1.540

Product (Å), at -233 kJ/mol:
O 2.460 1.208 -0.952
C 1.522 0.803 -0.473
O -1.219 -1.115 -0.563
C -1.245 -0.612 0.481
O -1.278 -0.112 1.527

Bond lengths, start to saddle to product (Å; atoms in order): C2-O3 1.41, 1.65, 3.35; C2-C4 1.44, 1.46, 3.25


CC[C@@H](C)N1C[C@@H]1CN → CCC(C)NC/C=C\N

Reactant (Å):
C -1.525 -0.586 2.343
C -1.920 -0.869 0.899
C -1.240 0.036 -0.125
C -1.527 1.511 0.094
N 0.205 -0.171 -0.066
C 0.702 -1.299 -0.846
C 0.915 0.099 -1.303
C 2.246 0.807 -1.223
N 3.212 0.080 -0.406
H -0.443 -0.599 2.452
H -1.949 -1.336 3.008
H -1.887 0.387 2.673
H -1.664 -1.902 0.651
H -3.001 -0.777 0.779
H -1.615 -0.249 -1.122
H -2.600 1.699 0.113
H -1.096 1.847 1.035
H -1.090 2.108 -0.708
H 1.519 -1.839 -0.390
H -0.027 -1.892 -1.386
H 0.294 0.412 -2.139
H 2.596 0.987 -2.247
H 2.081 1.782 -0.763
H 3.958 0.694 -0.115
H 3.635 -0.667 -0.939

Transition state (Å), 287 kJ/mol above it:
C -0.857 -0.315 2.264
C -1.712 -0.675 1.057
C -1.489 0.240 -0.154
C -1.892 1.681 0.115
N -0.106 0.232 -0.615
C 0.403 -1.085 -1.035
C 1.328 -0.380 -1.960
C 2.328 0.316 -1.236
N 3.099 -0.456 -0.278
H 0.202 -0.315 2.001
H -1.005 -1.030 3.071
H -1.105 0.674 2.649
H -1.498 -1.704 0.758
H -2.771 -0.645 1.326
H -2.110 -0.145 -0.974
H -2.916 1.738 0.486
H -1.232 2.131 0.855
H -1.817 2.268 -0.799
H 0.905 -1.673 -0.270
H -0.381 -1.665 -1.524
H 0.965 -0.056 -2.923
H 2.839 1.127 -1.750
H 1.264 0.734 -0.549
H 3.428 0.135 0.471
H 3.911 -0.867 -0.717

Product (Å), at -54 kJ/mol:
C -0.440 -0.011 2.219
C -1.473 -0.520 1.223
C -1.649 0.375 -0.015
C -2.303 1.702 0.336
N -0.423 0.653 -0.757
C 0.321 -0.525 -1.182
C 1.538 -0.116 -1.946
C 2.790 -0.512 -1.688
N 3.201 -1.440 -0.731
H 0.551 0.050 1.767
H -0.369 -0.678 3.077
H -0.694 0.980 2.594
H -1.199 -1.527 0.903
H -2.445 -0.614 1.713
H -2.310 -0.158 -0.707
H -3.244 1.545 0.864
H -1.653 2.299 0.977
H -2.497 2.274 -0.569
H 0.599 -1.182 -0.345
H -0.344 -1.116 -1.819
H 1.384 0.565 -2.771
H 3.599 -0.147 -2.310
H 0.183 1.254 -0.211
H 2.538 -1.615 0.006
H 4.121 -1.269 -0.362

Bond lengths, start to saddle to product (Å; atoms in order): N5-C7 1.45, 2.06, 2.42; C8-H23 1.09, 1.33, 3.48; N5-H23 2.80, 1.46, 1.01